Calculated relative energies of isomers, kJ/mol (gas phase, no zero-point energy; best shapes found; from a machine-learned potential, ±2 kJ/mol)

| isomer | energy |
|---|---|
| C=C/N=C(\S)C(=C)C | 0 |
| C/C=[N+]1/CC(C)=C1[S-] | 74 |
| C=CN1CC(C)=C1S | 86 |
| C=C[NH+]1CC(C)=C1[S-] | 127 |
| C[CH-][N+]1=CC(C)=C1S | 209 |